Isomers by computed energy, kJ/mol (gas phase, no zero-point energy; best shapes found; from a machine-learned potential)

COC(=O)C/C=C/OP(=O)(OC)OC  0
CO[C@H]1C=C[C@H](OP(=O)(OC)OC)O1  58 ± 4
COC(=O)/C=C\C1OP1(O)(OC)OC  179 ± 4

CC1=NC(C)=C(C)C1(C)O  0
C=C1N=C(C)[C@H](C)[C@@]1(C)O  7 ± 3
C=C(/N=C(/C)CC)C(C)=O  44 ± 3
C=C/C(C)=N\C(C)=C(\C)O  82 ± 3

CP(C)(=O)/C=C\CCO  0
CP(C)(=O)[C@H]1CC[C@H]1O  4 ± 3
CP(C)(O)=C/C=C/CO  143 ± 3
CP(C)(O)=C/C=C\CO  147 ± 3

CC(=O)NC(=O)Cc1ccco1  0
CC(=O)/N=C(/O)Cc1ccco1  47 ± 4
CC1=NC(=O)CC2(CC=CO2)O1  62 ± 4
CC(=O)NC(=O)/C=C\C=C/C=O  92 ± 4
C=C1NC(=O)C[C@H]2OC=C[C@@H]2O1  146 ± 4

CC/C=C/CF  0
CCC/C=C/F  1 ± 2
C[C@H]1C[C@@H]1CF  20 ± 2

O=C/C=C(/C#CF)CO  0
O=C/C(C#CF)=C\CO  6 ± 3
O/C=C(/C#CF)C1CO1  65 ± 3

CC(=O)OC(=O)/C=C\O  0
CC(=O)OC(=O)CC=O  8 ± 2
CC(=O)O/C(O)=C/C=O  23 ± 2
CC(=O)OC(=O)/C=C/O  24 ± 2
CC(=O)O/C(O)=C\C=O  54 ± 2

CC1=[NH+]C(C)(C)CO1  0
CC/C(C)=[NH+]\C(C)=O  47 ± 2
C=[NH+]C(C)(C)C(C)=O  101 ± 2
C=[N+](C(C)=O)C(C)C  112 ± 2
CC(=O)[NH+]1CC1(C)C  118 ± 2

C=C(C)F  0
C/C=C/F  18 ± 1
C=CCF  28 ± 1
FC1CC1  58 ± 1

C/C([SiH3])=C1/O[C@H](C)N[C@@H]1C  0
C/C=C1/O[C@H](C)N[C@]1(C)[SiH3]  24 ± 3
C=C/C(OC(C)N)=C(\C)[SiH3]  59 ± 3
C=C([SiH3])/C(=C\C)OC(C)N  77 ± 3